Retro-[2+1] cycloaddition, calculated reaction energy (gas phase, no zero-point energy; products apart)

(reaction energy; kcal/mol)
- O=C1OC1(F)S → O=C(F)S.[C-]#[O+]: -35.0 ± 0.4
- CC1(O)OC1=O → CC(=O)O.[C-]#[O+]: -29.6 ± 0.2
- C[C@H]1[C@H](CS)N1N=S → C/C=C/CS.N#[N+][S-]: -35.5 ± 0.6
- N#CSC1=CC1=O → C#CSC#N.[C-]#[O+]: -1.0 ± 0.5